Isomers by computed energy, kJ/mol (gas phase, electronic energies; best shapes found; ±3 kJ/mol)

isomer,energy
C[C@@H](C(=O)SCO)[C@H](C)O,0
C[C@@H](C(=S)OCO)[C@H](C)O,36
C[C@@H]1O[C@@](S)(OCO)[C@@H]1C,99